Retro-[2+2] cycloaddition: 6 computed examples (gas phase, no zero-point energy; closed-shell steps only)

barrier in kcal/mol
CCN(C)[C@H]1O[C@@H](O)O1>>CCN(C)C=O.O=CO  14.2 ± 0.6
CCOC1CN(O)C1>>C=COCC.C=NO  59.7 ± 2.1
C=C=CN1C[C@@H](CF)[C@@H]1C>>C/C=C/CF.C=C=CN=C  64.3 ± 2.1
O=C1CC[SiH]1O>>C=C.O=C=[SiH]O  44.7 ± 0.5
C[C@@H]1OC(=O)[C@@H]1F>>CC=O.O=C=CF  56.5 ± 0.5
NC1=NCC1=O>>C=C=O.N#CN  45.9 ± 2.1